[R]CCO[N+](=O)[O-]: calculated barriers for 29 substituents R (gas phase, no zero-point energy; closed-shell steps only; lowest routes found; machine-learned potential)

R = isopropenyl: C=C(C)CCO[N+](=O)[O-] → C=C(C)CC=O.O=NO

barrier, kcal/mol
N#Cc1ccc(CCO[N+](=O)[O-])cc1 → N#Cc1ccc(CC=O)cc1.O=NO: 45.5 ± 1.0
C=CCCCO[N+](=O)[O-] → C=CCCC=O.O=NO: 45.9 ± 0.7
O=[N+]([O-])OCCC1CC1 → O=CCC1CC1.O=NO: 45.9 ± 0.7
CCCCO[N+](=O)[O-] → CCCC=O.O=NO: 46.2 ± 0.6
O=[N+]([O-])OCCc1ccc(C(F)(F)F)cc1 → O=CCc1ccc(C(F)(F)F)cc1.O=NO: 45.8 ± 1.2
O=CCCO[N+](=O)[O-] → O=CCC=O.O=NO: 46.0 ± 0.6
COCCCO[N+](=O)[O-] → COCCC=O.O=NO: 45.8 ± 0.7
O=[N+]([O-])OCCOc1ccccc1 → O=CCOc1ccccc1.O=NO: 45.5 ± 1.0
O=[N+]([O-])OCCCc1ccccc1 → O=CCCc1ccccc1.O=NO: 47.0 ± 1.0
NCCCO[N+](=O)[O-] → NCCC=O.O=NO: 44.0 ± 0.6
O=[N+]([O-])OCCC1CCC1 → O=CCC1CCC1.O=NO: 46.3 ± 0.7
COC(=O)CCO[N+](=O)[O-] → COC(=O)CC=O.O=NO: 46.3 ± 0.8
O=[N+]([O-])CCO[N+](=O)[O-] → O=CC[N+](=O)[O-].O=NO: 46.0 ± 0.6
NC(=O)CCO[N+](=O)[O-] → NC(=O)CC=O.O=NO: 44.8 ± 0.7
CC(=O)OCCO[N+](=O)[O-] → CC(=O)OCC=O.O=NO: 46.5 ± 0.8
CS(=O)(=O)CCO[N+](=O)[O-] → CS(=O)(=O)CC=O.O=NO: 45.8 ± 0.8
O=[N+]([O-])OCCc1ccncc1 → O=CCc1ccncc1.O=NO: 45.6 ± 0.9
C#CCCCO[N+](=O)[O-] → C#CCCC=O.O=NO: 46.7 ± 0.7
O=[N+]([O-])OCCS → O=CCS.O=NO: 45.6 ± 0.5
CN(C)CCO[N+](=O)[O-] → CN(C)CC=O.O=NO: 44.7 ± 0.6
O=[N+]([O-])OCCB(O)O → O=CCB(O)O.O=NO: 44.1 ± 0.7
CC(C)(C)CCO[N+](=O)[O-] → CC(C)(C)CC=O.O=NO: 47.9 ± 0.7
C=C(C)CCO[N+](=O)[O-] → C=C(C)CC=O.O=NO: 45.4 ± 0.7
O=[N+]([O-])OCCc1ccc(F)cc1 → O=CCc1ccc(F)cc1.O=NO: 45.8 ± 1.0
O=[N+]([O-])OCCc1ccco1 → O=CCc1ccco1.O=NO: 47.1 ± 0.8
O=[N+]([O-])OCC[SiH3] → O=CC[SiH3].O=NO: 46.0 ± 0.5
O=[N+]([O-])OCCCF → O=CCCF.O=NO: 46.3 ± 0.6
Nc1ccc(CCO[N+](=O)[O-])cc1 → Nc1ccc(CC=O)cc1.O=NO: 46.2 ± 1.0
O=[N+]([O-])OCCC(F)F → O=CCC(F)F.O=NO: 46.1 ± 0.7